Calculated relative energies of isomers, kJ/mol (gas phase, no zero-point energy; best shapes found; ±3 kJ/mol)

CC#C/N=C(/N)CC(C)C  0
C=C(N)N=C=C(C)C(C)C  13
CC1=C(/N=C(\C)N)C1(C)C  55

N#C/N=C(\C=O)CN  0
N=C=NC(=C=O)CN  41
N#CN=C=COCN  129
NC[C@]12N=C=N[C@H]1O2  291

CS(=O)(=O)C1CC=CC(=O)C1  0
O=S1(=O)C[C@]2(O)C=CC[C@H]1C2  4
CS(=O)(=O)[C@H]1CC[C@@H]2C(=O)[C@H]12  124
C=S1(=O)OC2CC(=O)CC1C2  174
C=S1(=O)OC2CCC1CC2=O  192
C=S(=O)(O)C1CC=CC(=O)C1  193
CS(=O)(O)=C1CC=CC(=O)C1  208

C[C@H]1CC[C@H](Cl)N1  0
C[C@@H]1NCC[C@H]1Cl  26
C[C@H]1C[C@H](Cl)CN1  28
C=CCC(Cl)CN  79
CC1C[C-](Cl)C[NH2+]1  302

C=C1OC(=O)CN1C(C)C  0
Cc1oc([O-])c[n+]1C(C)C  23
C=C1O[C@]2(O)C[C@@H](C)N1C2  72

C=CC(=N)[C@](C)(O)[C@H](C)N  0
C=C=C(N)[C@](C)(O)[C@H](C)N  79
CC1=C([NH-])[C@](C)(O)[C@H](C)[NH2+]1  110